Isomers, calculated energies in kcal/mol (gas phase, electronic energies; best shapes found; ±0.6 kcal/mol)

C=C/C(N)=C/NCC  0
C=C=C(N)CNCC  21
C#C[C-](N)C[NH2+]CC  77

---

OCC1([SiH3])PCCCS1  0
C=CCPC([SiH3])(S)CO  21
C=CCSC([SiH3])(P)CO  26